Computed reactions and barriers (gas phase, electronic energies; relative to separate molecules; from a machine-learned potential, ±3 kJ/mol)

Cc1c(Cl)nc(=[O:2])[nH:1]c1C → Cc1c(Cl)nc([OH:2])[n:1]c1C (hydrogen shift): broken N1–H3; formed O2–H3; activation energy 156 kJ/mol   reaction energy -11 kJ/mol

Cc1c(Cl)n[c:3](=O)[nH:2]c1[CH3:1] → C/C(C(=[CH2:1])[NH2:2])=C(\Cl)N=[C:3]=O (rearrangement): broken C1–H4, N2–C3; formed N2–H4; activation energy 386 kJ/mol   reaction energy 137 kJ/mol

S=CC1=C(CS)[CH2:1][CH2:2]1 → S=CC(C(CS)=[CH2:1])=[CH2:2] (ring opening): broken C1–C2; activation energy 152 kJ/mol   reaction energy -7 kJ/mol

C1CC([CH:2]=[S:1])=C1C[SH:3] → C1CC2=C1C[S:3][CH:2]2[SH:1] (rearrangement): broken S3–H4; formed S1–H4, C2–S3; activation energy 156 kJ/mol   reaction energy -13 kJ/mol

S=C[C:1]1=[C:2](C[SH:3])CC1 → S=C[C@H:1]1CC[C@@:2]12C[S:3]2 (rearrangement): broken S3–H4; formed C1–H4, C2–S3; activation energy 231 kJ/mol   reaction energy 4 kJ/mol

SCC1=C(C=[S:1])C[CH2:2]1 → SCC1=[CH:2]C/C1=C\[SH:1] ([1,5] hydrogen shift): broken C2–H3; formed S1–H3; activation energy 261 kJ/mol   reaction energy 25 kJ/mol

C(/N=[CH2:1])=C1\CCCC1=[NH:2] → C1=N[CH2:1][NH:2]C2=C1CCC2 (ring closure (ring of 6)): formed C1–N2; activation energy 47 kJ/mol   reaction energy -59 kJ/mol

C=N/C=C1/CC[CH2:1][C:2]1=[NH:3] → C=N/C=C(/CC[CH3:1])[C:2]#[N:3] (rearrangement): broken C1–C2, N3–H4; formed C1–H4; activation energy 411 kJ/mol   reaction energy 3 kJ/mol

CCO/[CH:3]=C/[SH:4].CO[C:1](CF)=[S:2] → CCO[C@H:3](C=[S:4])[C@:1](CF)(OC)[SH:2] (addition): broken S4–H5; formed C1–C3, S2–H5; activation energy 118 kJ/mol   reaction energy -28 kJ/mol

CCO/C=C/[SH:3].CO[C:1](CF)=[S:2] → CCO/C=C/[S:3][C:1](CF)(OC)[SH:2] (addition): broken S3–H4; formed C1–S3, S2–H4; activation energy 126 kJ/mol   reaction energy -30 kJ/mol

CCO/[CH:3]=[CH:4]/S.C[O:1][C:2](=S)CF → CCO[C@H:3]([O:1]C)[C@H:4](S)[C:2](=S)CF (two become one): broken O1–C2; formed O1–C3, C2–C4; activation energy 160 kJ/mol   reaction energy -66 kJ/mol